Calculated reactions, lowest barriers found (electronic energies, gas phase; relative to separate molecules; from a machine-learned potential)

From C=CC(=C)OC.NC(=O)CS

| product | barrier (kcal/mol) | reaction energy (kcal/mol) |
|---|---|---|
| C=CC(C)(OC)SCC(N)=O | 32.6 ± 0.8 | -18.5 ± 0.8 |
| COC1=CCOC(N)(CS)C1 | 38.3 ± 0.8 | -5.2 ± 0.8 |
| C=CC(C)(OC)OC(=N)CS | 41.8 ± 0.8 | 1.7 ± 0.8 |
| C=C(OC)C(C)OC(=N)CS | 43.7 ± 0.8 | -1.9 ± 0.8 |
| C=C[C@@](C)(OC)[C@H](S)C(N)=O | 47.5 ± 2.1 | -17.4 ± 0.8 |
| C=CC(COC(=N)CS)OC | 59.0 ± 0.8 | 6.6 ± 0.8 |